Lowest calculated barriers found (gas phase, electronic energies; relative to separate molecules; products apart, ions in contact; closed-shell steps only)

C=P.N=CC=O

| product | barrier (kcal/mol) | reaction energy (kcal/mol) | kind |
|---|---|---|---|
| C1=COCPN1 | 16.8 ± 0.4 | -32.4 ± 0.5 | [4+2] cycloaddition |
| CPOC=C=N | 36.2 ± 0.5 | -14.2 ± 0.4 | addition |

* * *

C[C@H]1[C@H](C)O[C@@H]1CCl

| product | barrier (kcal/mol) | reaction energy (kcal/mol) | kind |
|---|---|---|---|
| C/C=C/C.O=CCCl | 62.4 ± 0.6 | +12.7 ± 0.6 | retro-[2+2] cycloaddition |
| C[C-]1[C@H](C)[OH+][C@@H]1CCl | 89.0 ± 0.6 | +85.7 ± 0.6 | hydrogen shift |

* * *

C=[N+](C)[O-].CC(C)(C)C=N

| product | barrier (kcal/mol) | reaction energy (kcal/mol) | kind |
|---|---|---|---|
| CN1CNC(C(C)(C)C)O1 | 16.9 ± 0.7 | -25.5 ± 0.7 | [3+2] cycloaddition |
| CN(O)C/N=C/C(C)(C)C | 36.5 ± 0.7 | -17.7 ± 0.7 | addition |
| CN(O)CC(=N)C(C)(C)C | 37.6 ± 0.7 | -23.3 ± 0.7 | addition |
| C=NC.CC(C)(C)C(=N)O | 73.4 ± 2.1 | -46.6 ± 0.7 |  |

* * *

OC1C[SiH2]C(=S)N1S

| product | barrier (kcal/mol) | reaction energy (kcal/mol) | kind |
|---|---|---|---|
| O=CC[SiH2]/C(S)=N/S | 40.4 ± 0.6 | +11.0 ± 0.6 |  |
| OC1C[SiH]=C(S)N1S | 58.4 ± 0.6 | +35.2 ± 0.6 | [1,3] hydrogen shift |
| O.S=C1[SiH2]C=CN1S | 64.4 ± 0.6 | +16.2 ± 0.6 | loss of water |
| O/C=C\[SiH2]C(=S)NS | 67.7 ± 0.6 | +13.2 ± 0.6 |  |
| SN1[C@@H]2C[SiH2][C@@]1(S)O2 | 78.1 ± 0.6 | +37.5 ± 0.6 |  |

* * *

C=C(C)C(O)=C=CO

| product | barrier (kcal/mol) | reaction energy (kcal/mol) | kind |
|---|---|---|---|
| CC1=C(O)/C(=C\O)C1 | 37.5 ± 0.3 | -6.2 ± 0.3 | ring closure (ring of 4) |
| C#CC(=O)C(=C)C.O | 43.0 ± 0.3 | +6.6 ± 0.3 | loss of water |
| CC1(C)C(O)=C1C=O | 43.4 ± 0.3 | +11.2 ± 0.3 |  |
| C=C(C)C#CC=O.O | 47.6 ± 0.3 | +9.0 ± 0.3 | loss of water |
| CC(C)=C(O)C#CO | 47.7 ± 0.3 | +8.0 ± 0.3 | [1,5] hydrogen shift |
| CC1(C)C(=O)/C1=C/O | 57.3 ± 0.3 | +5.7 ± 0.3 |  |
| C=C(C)/C(O)=C\[C]O | 67.7 ± 0.4 | +23.0 ± 0.3 | [1,2] hydrogen shift |

* * *

COC[OH+]C[SiH3]

| product | barrier (kcal/mol) | reaction energy (kcal/mol) | kind |
|---|---|---|---|
| C[OH+]COC[SiH3] | 22.0 ± 0.4 | +1.8 ± 0.4 | [1,3] hydrogen shift |
| C[O+](CO)C[SiH3] | 38.5 ± 0.4 | -4.3 ± 0.4 | [1,3] shift of a group |
| C=O.C[OH+]C[SiH3] | 59.3 ± 0.4 | -2.8 ± 0.4 | loss of formaldehyde |
| C/[O+]=C\OC[SiH3].[H][H] | 67.1 ± 0.4 | +6.3 ± 0.4 | loss of hydrogen |

* * *

CP(C)C.N=CF

| product | barrier (kcal/mol) | reaction energy (kcal/mol) | kind |
|---|---|---|---|
| CP(C)CC=N.F | 69.7 ± 0.5 | -3.9 ± 0.5 |  |
| C.CP(C)/N=C/F | 72.1 ± 0.6 | -5.9 ± 0.5 |  |
| CP(C)CC(N)F | 85.7 ± 0.5 | -20.2 ± 0.5 | addition |

* * *

CC(C)(C)C=N.CS

| product | barrier (kcal/mol) | reaction energy (kcal/mol) | kind |
|---|---|---|---|
| CSC(N)C(C)(C)C | 28.1 ± 0.6 | -17.2 ± 0.6 | addition |
| CSNCC(C)(C)C | 59.0 ± 2.1 | -7.5 ± 0.6 | addition |
| CC(C)C.CSC=N | 80.6 ± 0.6 | -2.4 ± 0.6 |  |

* * *

C[SiH2][C@@]1(C)C[C@H](Cl)SN1C

| product | barrier (kcal/mol) | reaction energy (kcal/mol) | kind |
|---|---|---|---|
| C[SiH2]C1(C)C=CSN1C.Cl | 39.1 ± 0.7 | +16.0 ± 0.7 | loss of hydrogen chloride |
| C[SiH2]C1(C)C[C-](Cl)S[NH+]1C | 61.7 ± 0.7 | +58.6 ± 0.7 | hydrogen shift |
| CN1[SiH2]C(C)(C)CC(Cl)S1 | 67.5 ± 0.7 | -21.3 ± 0.7 |  |

* * *

CNC=C(C)C

| product | barrier (kcal/mol) | reaction energy (kcal/mol) | kind |
|---|---|---|---|
| C=C(C)/C=N/C.[H][H] | 65.2 ± 0.4 | +27.4 ± 0.4 | loss of hydrogen |
| C/N=C/C(C)C | 68.0 ± 0.4 | -4.1 ± 0.4 | [1,3] hydrogen shift |
| C=C(C)CNC | 79.6 ± 0.5 | +4.3 ± 0.4 | [1,3] hydrogen shift |

* * *

N=COC(F)(F)F.[SiH4]

| product | barrier (kcal/mol) | reaction energy (kcal/mol) | kind |
|---|---|---|---|
| FC(F)(F)OCN[SiH3] | 52.3 ± 0.6 | -36.3 ± 0.6 | addition |
| C=N.FC(F)(F)O[SiH3] | 57.1 ± 0.6 | -28.5 ± 0.6 |  |
| FC(F)F.N=CO[SiH3] | 89.8 ± 0.6 | -33.7 ± 0.6 |  |

* * *

CC1=C(F)C(CO)CN1

| product | barrier (kcal/mol) | reaction energy (kcal/mol) | kind |
|---|---|---|---|
| C=O.CC1NCC=C1F | 51.9 ± 0.6 | +24.1 ± 0.6 | loss of formaldehyde |
| C=C1CNC(C)=C1F.O | 72.5 ± 0.6 | +7.0 ± 0.6 | loss of water |
| C[C@@H]1NC[C@H]2CO[C@]21F | 78.1 ± 0.6 | +0.2 ± 0.6 |  |
| C=O.CC1=C(F)CCN1 | 102.1 ± 0.6 | +20.7 ± 0.6 | loss of formaldehyde |